Computed reactions, easiest found (gas phase, electronic energies; relative to the pair in contact; products in contact; closed-shell steps only; from a machine-learned potential)

product, barrier, reaction energy (kcal/mol)

# CC(=O)OC(=O)Cc1ccncc1.[Cl-]
CC(=O)Cl.O=C([O-])Cc1ccncc1	23.0 ± 1.0	17.5 ± 1.0  (substitution at carbon)

# FCCF.[Cl-]
FCCCl.[F-]	34.5 ± 0.3	24.4 ± 0.4  (substitution at carbon)
C=CF.F.[Cl-]	53.0 ± 0.3	-4.6 ± 0.3  (loss of hydrogen fluoride)

# CC#[O+].OCF
C=[OH+].CC(=O)F	9.5 ± 0.4	7.5 ± 0.4  (halogen transfer)
C/C(O)=[O+]/CF	31.2 ± 0.4	-12.2 ± 0.4
CC(=[OH+])OCF	34.5 ± 0.4	-12.2 ± 0.4  (addition)
C=C=O.C=[OH+].F	39.9 ± 0.4	30.3 ± 0.4  (loss of hydrogen fluoride)

# C=C[O-].OB(O)CF
C=CO.[O-]B(O)CF	2.0 ± 0.6	1.3 ± 0.6  (hydrogen transfer between molecules)
CC=O.[O-]B(O)CF	13.3 ± 0.6	6.0 ± 0.6  (hydrogen transfer between molecules)
C=COCB([O-])O.F	22.0 ± 0.6	-6.0 ± 0.6

# FCCc1ccccc1.[Br-]
C=CF.[Br-].c1ccccc1	115.4 ± 0.7	23.7 ± 0.7

# COc1ccc(CF)cc1.[Br-]
CBr.[O-]c1ccc(CF)cc1	30.7 ± 0.8	21.8 ± 0.8  (substitution at carbon)
COc1ccc(CBr)cc1.[F-]	41.5 ± 0.8	32.5 ± 0.8  (substitution at carbon)
C=O.FCc1ccccc1.[Br-]	110.6 ± 0.8	8.2 ± 0.8  (loss of formaldehyde)